Calculated relative energies of isomers, kJ/mol (electronic energies, gas phase; best shapes found; ±3 kJ/mol)

isomer,energy
CC(=S)C1CCC(=N)C1(C)C,0
C=C(C(C)=S)C(C)(C)C(C)=N,79
C=C(N)C(C)(C)C(=C)C(C)=S,90
C=C(S)C(=C)C(C)(C)C(=C)N,110
CC(=S)[C@@]12CC[C@]1(N)C2(C)C,132
CC1=C2CCC(N)(S1)C2(C)C,157
C=C([S-])C(=C)C(C)(C)C(C)=[NH2+],214